Easiest reactions found, calculated (gas phase, electronic energies; products apart; machine-learned potential)

From C=NC(=C)/C(F)=C(/C)O
- C=N/C(C)=C(\F)C(C)=O: barrier 27.3 ± 0.6 kcal/mol, energy change -6.3 ± 0.6 kcal/mol
- C/C(O)=C(\F)C1=NCC1: barrier 34.6 ± 0.6 kcal/mol, energy change -1.6 ± 0.6 kcal/mol
- C=C1NCOC(C)=C1F: barrier 37.3 ± 0.6 kcal/mol, energy change -9.3 ± 0.6 kcal/mol
- C=C1NCC1(F)C(C)=O: barrier 42.4 ± 0.6 kcal/mol, energy change 0.1 ± 0.6 kcal/mol
- C=N/C(C)=C(/F)C(C)=O: barrier 57.5 ± 0.6 kcal/mol, energy change -5.7 ± 0.6 kcal/mol

* * *

From FCC1=N[C@@H]2C[C@H]12
- FCC1=CCC=N1: barrier 29.9 ± 2.2 kcal/mol, energy change -45.6 ± 0.5 kcal/mol
- FC[C@]12C[C@H]1C=N2: barrier 33.8 ± 0.5 kcal/mol, energy change 0.5 ± 0.5 kcal/mol
- FCC1=CC2CN12: barrier 34.1 ± 0.5 kcal/mol, energy change 8.6 ± 0.5 kcal/mol
- FCc1ccc[nH]1: barrier 66.1 ± 0.5 kcal/mol, energy change -61.4 ± 0.5 kcal/mol
- F/C=C1\CCC=N1: barrier 72.5 ± 0.6 kcal/mol, energy change -44.7 ± 0.5 kcal/mol
- F/C=C1/N[C@@H]2C[C@H]12: barrier 73.4 ± 0.5 kcal/mol, energy change -1.1 ± 0.5 kcal/mol
- FCC1C=CC=N1: barrier 75.6 ± 0.5 kcal/mol, energy change -46.1 ± 0.5 kcal/mol

* * *

From ClC1CC2=C1SCO2
- C=C1OCS/C1=C\Cl: barrier 29.6 ± 0.6 kcal/mol, energy change -21.0 ± 0.6 kcal/mol
- C=[O+]C1=C([S-])C(Cl)C1: barrier 29.9 ± 0.6 kcal/mol, energy change 28.3 ± 2.1 kcal/mol
- C1=CC2=C1OCS2.Cl: barrier 54.1 ± 0.6 kcal/mol, energy change 60.5 ± 0.6 kcal/mol
- Cl[C@@H]1C[C@H]2O[CH-][S+]=C12: barrier 69.7 ± 0.6 kcal/mol, energy change 29.1 ± 0.6 kcal/mol